Calculated reaction path (gas phase, no zero-point energy; machine-learned potential, ±2 kJ/mol)

BN1COC(O)C1 → C=[N+]1[BH2-]OC(O)C1 ([1,3] shift of a group)

15
reactant, positions in Å
B -2.004 -0.728 0.730
N -0.748 -0.422 0.238
C 0.520 -0.810 0.811
O 1.305 0.366 0.724
C 1.002 0.947 -0.523
O 1.851 0.486 -1.540
C -0.419 0.475 -0.864
H -2.962 -0.280 0.180
H -2.081 -1.435 1.685
H 0.419 -1.100 1.851
H 0.986 -1.609 0.228
H 1.098 2.024 -0.395
H 2.747 0.740 -1.311
H -0.390 -0.048 -1.819
H -1.134 1.290 -0.917

15
transition state, 162 kJ/mol above the reactant
B -1.066 -0.051 1.112
N -0.782 -1.058 -0.090
C 0.400 -1.391 0.452
O 0.488 0.435 0.935
C 0.447 0.917 -0.397
O 1.718 0.923 -0.963
C -0.446 -0.117 -1.163
H -1.827 0.831 0.830
H -1.183 -0.576 2.177
H 0.401 -1.848 1.431
H 1.283 -1.521 -0.166
H -0.004 1.909 -0.374
H 2.263 1.537 -0.464
H 0.137 -0.582 -1.956
H -1.347 0.332 -1.565

15
product, 1 kJ/mol relative to the reactant
B -0.628 0.108 1.295
N -0.309 -0.805 -0.009
C -0.164 -2.061 -0.068
O -0.375 1.443 0.714
C 0.370 1.356 -0.435
O 1.755 1.174 -0.185
C -0.092 0.088 -1.144
H -1.785 -0.056 1.593
H 0.154 -0.251 2.143
H -0.312 -2.639 0.834
H 0.108 -2.552 -0.994
H 0.212 2.253 -1.037
H 1.964 1.737 0.565
H 0.634 -0.318 -1.843
H -1.051 0.264 -1.629

Changing bonds at start, saddle and product (Å; atoms numbered as listed): C3–O4 1.42, 1.89, 3.60; B1–O4 3.49, 1.64, 1.48


CN1[C@@H](ON)OC[C@@H]1O → CNC(ON)OCC=O

19
reactant, positions in Å
C -0.109 -1.211 -1.260
N -0.654 -0.251 -0.323
C -0.727 1.118 -0.773
O -1.951 1.376 -1.425
C -0.509 1.902 0.524
O -0.557 0.929 1.569
C -0.133 -0.261 1.014
O 1.298 -0.280 1.067
N 1.745 -1.634 1.212
H -0.186 -2.212 -0.841
H 0.940 -1.009 -1.503
H -0.692 -1.173 -2.177
H 0.038 1.361 -1.514
H -2.620 0.894 -0.932
H -1.293 2.633 0.695
H 0.466 2.393 0.524
H -0.493 -1.110 1.591
H 2.374 -1.774 0.429
H 2.333 -1.602 2.039

19
transition state, 166 kJ/mol above the reactant
C -0.038 -1.125 -1.319
N -0.671 -0.182 -0.401
C -0.790 1.298 -0.861
O -2.109 1.283 -1.138
C -0.366 2.018 0.419
O -0.581 1.063 1.474
C -0.237 -0.175 1.005
O 1.162 -0.338 1.105
N 1.459 -1.734 1.268
H -0.198 -2.142 -0.969
H 1.029 -0.929 -1.393
H -0.504 -0.995 -2.292
H -0.106 1.486 -1.699
H -1.833 0.027 -0.596
H -1.010 2.867 0.614
H 0.685 2.314 0.406
H -0.733 -0.957 1.574
H 2.164 -1.916 0.561
H 1.944 -1.769 2.159

19
product, 35 kJ/mol relative to the reactant
C -0.198 -2.009 -1.309
N -0.426 -0.643 -0.857
C -1.144 2.332 -0.863
O -2.157 1.766 -1.187
C -0.198 1.879 0.219
O -0.660 0.784 0.966
C -0.186 -0.462 0.537
O 1.208 -0.573 0.695
N 1.483 -0.777 2.090
H -0.717 -2.755 -0.698
H 0.867 -2.228 -1.287
H -0.544 -2.100 -2.336
H -0.834 3.271 -1.358
H -1.374 -0.341 -1.048
H -0.065 2.720 0.905
H 0.772 1.676 -0.247
H -0.666 -1.184 1.203
H 2.294 -1.385 2.067
H 1.815 0.123 2.423

Changing bonds at start, saddle and product (Å; atoms numbered as listed): N2–C3 1.44, 1.55, 3.06; O4–H14 0.96, 1.40, 2.25; N2–H14 2.36, 1.20, 1.01


CC(C)[C@H]1[C@@H]2[SiH2][C@@]21P → CC(C)/C=C/C(=[SiH2])P

21
reactant, positions in Å
C 1.388 0.034 -1.923
C 0.906 -0.319 -0.520
C 2.052 -0.245 0.482
C -0.211 0.613 -0.112
C -1.607 0.333 -0.595
Si -2.548 1.397 0.531
C -1.215 0.203 0.935
P -1.363 -1.287 1.946
H 0.586 -0.058 -2.654
H 2.208 -0.616 -2.229
H 1.751 1.064 -1.950
H 0.512 -1.339 -0.534
H 2.469 0.765 0.503
H 2.853 -0.932 0.210
H 1.713 -0.491 1.488
H 0.111 1.655 -0.101
H -1.838 -0.512 -1.224
H -2.299 2.847 0.564
H -3.918 1.007 0.878
H -0.408 -0.964 2.939
H -0.474 -2.140 1.249

21
transition state, 187 kJ/mol above the reactant
C 1.220 0.090 -2.110
C 1.041 -0.397 -0.668
C 2.345 -0.303 0.114
C -0.050 0.386 -0.002
C -1.409 0.177 -0.208
Si -2.708 1.372 0.578
C -2.032 -0.092 1.226
P -1.466 -0.986 2.642
H 0.289 0.021 -2.671
H 1.974 -0.511 -2.620
H 1.548 1.130 -2.120
H 0.724 -1.443 -0.704
H 2.683 0.734 0.164
H 3.128 -0.888 -0.366
H 2.219 -0.668 1.132
H 0.229 1.063 0.799
H -1.754 -0.394 -1.067
H -2.401 2.766 0.955
H -3.888 1.272 -0.291
H -0.305 -0.305 3.099
H -0.721 -2.006 2.002

21
product, -13 kJ/mol relative to the reactant
C 1.993 0.428 -1.690
C 1.087 -0.603 -1.019
C 1.922 -1.741 -0.435
C 0.263 0.044 0.050
C -1.077 0.129 0.026
Si -3.634 0.824 0.896
C -1.915 0.755 1.038
P -1.271 1.530 2.554
H 1.410 1.230 -2.141
H 2.602 -0.036 -2.468
H 2.668 0.873 -0.957
H 0.410 -1.016 -1.771
H 2.601 -1.359 0.328
H 2.524 -2.219 -1.209
H 1.289 -2.499 0.027
H 0.812 0.469 0.886
H -1.593 -0.307 -0.827
H -4.464 1.457 1.924
H -4.341 0.253 -0.259
H -0.235 2.303 1.975
H -0.380 0.504 2.955

Bond lengths, start to saddle to product (Å; atoms in order): C4–C7 1.51, 2.38, 2.50; C5–Si6 1.81, 1.93, 2.79